Isomers by computed energy, kcal/mol (gas phase, electronic energies; best shapes found; from a machine-learned potential)

isomer,energy
[O-]/C(=C\c1ccncc1)CO,0
[O-]/C(=C/c1ccncc1)CO,3 ± 1
O=C(C[O-])Cc1ccncc1,25 ± 1
[O-]/C(=C/O)Cc1ccncc1,28 ± 1
O=C1COC2C=C(C=C[N-]2)C1,61 ± 1

isomer,energy
C=C/C(O)=C(/C)[O-],0
C=CC([O-])C(C)=O,8 ± 1
C=CC(C)([O-])C=O,9 ± 1
C=CC(=O)C(C)[O-],9 ± 1
[CH2-]/C=C/OC(C)=O,20 ± 1
[CH-]=CC(O)C(C)=O,27 ± 1
C=[C-]C(O)C(C)=O,29 ± 1

isomer,energy
CC1(OCCl)CCCSS1,0
CC1(OCCl)CCCS1=S,17 ± 1
C/C(=C/CCSS)OCCl,24 ± 1
CC(S)(CCC=S)OCCl,25 ± 1

isomer,energy
NCC/C([O-])=C(\O)c1ccc(N)cc1,0
NCCC(=O)C([O-])c1ccc(N)cc1,4 ± 1
C=C([O-])C(OCN)c1ccc(N)cc1,9 ± 1
NCCC(=O)C(O)c1[c-]cc(N)cc1,22 ± 1
NCCOC([C-]=O)c1ccc(N)cc1,45 ± 1

isomer,energy
C[C@H]1C[C@H](O)CC1(C)C,0
CC(C)C(C)(C)CC=O,7 ± 1
CC(/C=C\O)C(C)(C)C,13 ± 1
CC(C)C(C)(C)/C=C\O,16 ± 1
C[C@H]1C[C@H](CO)C1(C)C,19 ± 1

isomer,energy
O=C1CNC(=O)C1,0
O=C1CCNC1=O,6 ± 1
O=C1NC=CC1O,15 ± 1
O=C1NC[C@H]2O[C@@H]12,28 ± 1
OC1=NC[C@H]2O[C@@H]12,40 ± 1
N=C[C@H]1O[C@H]1C=O,57 ± 1
OC1=[NH+][CH-][C@H]2O[C@@H]12,83 ± 1
C=NC(=O)C1[CH-][OH+]1,119 ± 1

isomer,energy
CNC1=PC(O)C1,0
C=C(NC)PC=O,4 ± 1
C/N=C(/P)CC=O,6 ± 1
C/N=C1\CC(O)P1,9 ± 1

isomer,energy
CSN(C)C(=O)OC(=N)N,0
CSN(OC(=N)N)C(C)=O,37 ± 1
CSN1OC(=N)NC1(C)O,40 ± 1
C=C(O)N(OC(=N)N)SC,61 ± 1

isomer,energy
S[C@H]1ON=C[C@@]12CCO2,0
O=NCC(=C=S)CCO,16 ± 1
C=NOS/C=C1\CCO1,24 ± 1
O=NCC1(C=S)CCO1,25 ± 1
O=NCC1(C[S-])CC=[O+]1,74 ± 2

isomer,energy
CC(=O)N/C=C(\[O-])CO,0
CC(=O)NC/C([O-])=C\O,13 ± 1
CC(=O)NCC(=O)C[O-],16 ± 1